Lowest calculated barriers found (electronic energies, gas phase; products in contact; ±0.5 kcal/mol)

COC[SH+]CC#N

| product | reaction energy (kcal/mol) | barrier (kcal/mol) |
|---|---|---|
| C[OH+]CSCC#N | -11 | 23 |
| COCSCC#[NH+] | -8 | 39 |
| CO[C][SH+]CC#N.[H][H] | 68 | 93 |